Computed reactions, easiest found (gas phase, no zero-point energy; products apart; closed-shell steps only; from a machine-learned potential)

# CC(C)=C(Cl)O/C=C/O

| product | barrier (kcal/mol) | reaction energy (kcal/mol) | kind |
|---|---|---|---|
| C=C(C)[C@]1(Cl)O[C@@H]1CO | 49.6 ± 0.6 | +0.7 ± 0.6 |  |
| C=C(C)[C@]1(Cl)OC[C@@H]1O | 56.5 ± 0.6 | -4.5 ± 0.6 |  |
| CC(C)(Cl)C(=O)/C=C/O | 58.6 ± 2.1 | -31.1 ± 0.6 |  |
| CC(C)=C(Cl)OCC=O | 59.8 ± 0.6 | -9.5 ± 0.6 | [1,3] hydrogen shift |
| C#COC(Cl)=C(C)C.O | 80.5 ± 0.6 | +35.2 ± 0.6 | loss of water |

---

# OC1C(Cl)=C1CCl

| product | barrier (kcal/mol) | reaction energy (kcal/mol) | kind |
|---|---|---|---|
| O=C/C(Cl)=C/CCl | 27.5 ± 0.5 | -40.1 ± 0.5 |  |
| O/C=C(\[C]Cl)CCl | 29.9 ± 0.5 | +8.8 ± 0.5 | ring opening |
| OC1(CCl)C=C1Cl | 58.7 ± 0.5 | -1.8 ± 0.5 | [1,3] shift of a group |
| OC1(Cl)C=C1CCl | 59.2 ± 0.5 | -4.0 ± 0.5 | [1,3] shift of a group |

---

# NC1=NC(CBr)N1

| product | barrier (kcal/mol) | reaction energy (kcal/mol) | kind |
|---|---|---|---|
| N#CN.N=CCBr | 64.5 ± 0.5 | +7.8 ± 0.5 | retro-[2+2] cycloaddition |
| N=C=NC(N)CBr | 80.4 ± 0.5 | -3.9 ± 0.5 |  |

---

# O=N[C@H]1[C@@H]2S[C@H]12

| product | barrier (kcal/mol) | reaction energy (kcal/mol) | kind |
|---|---|---|---|
| C1=NO[S+]2[CH-]C12 | 16.4 ± 0.5 | -3.1 ± 0.5 | [2,3] sigmatropic shift |
| [O-]/N=C/C1C=[S+]1 | 22.0 ± 2.1 | +10.0 ± 2.0 | ring opening |
| O=NC1C=CS1 | 43.0 ± 0.6 | -23.6 ± 0.4 |  |
| O/N=C1/[C@@H]2S[C@H]12 | 62.4 ± 0.5 | -2.2 ± 0.4 | [1,3] hydrogen shift |